Calculated start, saddle point and product (gas phase, no zero-point energy; machine-learned potential, ±1.3 kcal/mol)

CC(=C=C=O)CCC#CN → C=C(C#C[O-])CCC=C=[NH2+] ([1,5] hydrogen shift)

19
reactant, positions in Å
C 1.37 -0.57 -1.15
C 1.27 0.49 -0.09
C 1.98 0.47 1.04
C 2.86 -0.22 1.69
O 3.64 -0.68 2.43
C 0.28 1.59 -0.34
C -0.99 1.40 0.52
C -1.69 0.15 0.22
C -2.25 -0.89 -0.04
N -2.82 -2.07 -0.39
H 2.07 -1.35 -0.88
H 1.69 -0.11 -2.09
H 0.38 -0.99 -1.33
H 0.73 2.55 -0.07
H -0.00 1.62 -1.39
H -0.70 1.42 1.57
H -1.66 2.24 0.35
H -3.78 -1.98 -0.69
H -2.74 -2.78 0.33

19
transition state, 49.9 kcal/mol above the reactant
C 1.38 -0.42 -1.14
C 1.42 0.57 -0.15
C 2.10 0.45 1.04
C 2.88 -0.34 1.69
O 3.57 -0.93 2.44
C 0.47 1.72 -0.34
C -0.88 1.29 0.25
C -1.28 -0.06 -0.26
C -2.35 -0.77 -0.03
N -2.79 -2.03 -0.10
H 1.87 -1.37 -0.98
H 1.07 -0.17 -2.14
H -0.46 -0.56 -0.89
H 0.82 2.61 0.16
H 0.35 1.94 -1.41
H -0.78 1.26 1.34
H -1.66 2.02 0.02
H -3.77 -2.19 -0.27
H -2.34 -2.72 0.49

19
product, 45.8 kcal/mol relative to the reactant
C 2.02 -0.27 -1.25
C 1.54 0.49 -0.21
C 2.03 0.33 1.09
C 2.86 -0.32 1.82
O 3.56 -0.80 2.64
C 0.45 1.51 -0.44
C -0.84 1.14 0.30
C -1.45 -0.13 -0.24
C -2.59 -0.66 0.19
N -3.20 -1.85 -0.11
H 2.79 -1.01 -1.07
H 1.64 -0.15 -2.25
H -0.94 -0.64 -1.06
H 0.80 2.48 -0.08
H 0.25 1.60 -1.51
H -0.61 1.02 1.36
H -1.55 1.96 0.22
H -4.20 -1.80 -0.17
H -2.91 -2.63 0.46

Bond lengths, start to saddle to product (Å; atoms in order): C1-H13 1.09, 1.86, 2.98; C8-H13 2.83, 1.15, 1.09


CN(N)C(C)(C)CCl → C=C(C)CCl.CNN

21
reactant, positions in Å
C -0.55 -1.93 0.09
N -0.75 -0.54 0.49
N -1.99 -0.05 -0.04
C 0.33 0.40 0.12
C 0.05 1.71 0.85
C 0.43 0.66 -1.38
C 1.66 -0.10 0.70
Cl 2.58 -1.26 -0.31
H -0.48 -2.06 -1.00
H 0.34 -2.34 0.55
H -1.41 -2.50 0.45
H -2.72 -0.40 0.56
H -2.15 -0.45 -0.96
H -0.94 2.07 0.59
H 0.09 1.56 1.93
H 0.79 2.46 0.57
H 1.29 1.28 -1.60
H 0.53 -0.27 -1.95
H -0.47 1.18 -1.72
H 1.49 -0.58 1.66
H 2.33 0.74 0.83

21
transition state, 70.3 kcal/mol above the reactant
C -0.72 -1.79 0.69
N -0.87 -0.39 0.26
N -1.83 -0.23 -0.78
C 0.44 0.59 0.05
C 0.07 1.63 1.06
C 0.50 1.03 -1.40
C 1.70 -0.13 0.47
Cl 2.19 -1.53 -0.56
H -0.39 -2.41 -0.14
H -0.01 -1.85 1.50
H -1.69 -2.14 1.05
H -2.72 -0.55 -0.42
H -1.57 -0.85 -1.55
H -1.06 0.40 1.06
H 0.77 1.69 1.89
H -0.12 2.60 0.63
H 1.42 1.59 -1.54
H 0.52 0.19 -2.10
H -0.35 1.67 -1.63
H 1.65 -0.49 1.49
H 2.52 0.58 0.40

21
product, 15.1 kcal/mol relative to the reactant
C -1.31 -2.53 -0.28
N -1.01 -1.18 -0.71
N -2.16 -0.34 -0.76
C 1.07 1.32 0.48
C 0.02 1.69 1.21
C 1.10 1.40 -1.02
C 2.28 0.76 1.15
Cl 2.43 -1.01 0.83
H -1.86 -3.05 -1.06
H -0.37 -3.06 -0.11
H -1.90 -2.57 0.65
H -2.83 -0.62 -0.05
H -2.60 -0.48 -1.65
H -0.37 -0.75 -0.05
H 0.03 1.61 2.29
H -0.88 2.07 0.74
H 1.88 2.11 -1.34
H 1.33 0.43 -1.46
H 0.14 1.73 -1.41
H 2.24 0.88 2.22
H 3.20 1.20 0.76

Changing bonds at start, saddle and product (Å; atoms numbered as listed): N2-C4 1.48, 1.65, 3.46; C5-H14 1.09, 1.67, 2.78; N2-H14 2.62, 1.14, 1.01